Computed reactions, easiest found (electronic energies, gas phase; products apart; from a machine-learned potential)

Reactions of C=C=C(O)C(C)N

| product | reaction energy (kcal/mol) | barrier (kcal/mol) |
|---|---|---|
| C=CC(=O)C(C)N | -24 ± 1 | 51 ± 1 |
| C=C[C@]1(O)C[C@H]1N | -4 ± 1 | 57 ± 2 |
| C=CN.CC#CO | 31 ± 1 | 62 ± 1 |
| C=C[C@]1(O)N[C@H]1C | -4 ± 1 | 66 ± 1 |
| CC1NCC=C1O | -22 ± 1 | 69 ± 1 |
| C=C=C=O.CCN | 23 ± 1 | 96 ± 1 |